Lowest calculated barriers found (gas phase, no zero-point energy; relative to separate molecules; products apart, ions in contact; closed-shell steps only; from a machine-learned potential)

reactant: O=C1C2CCSN12
product: C1=NSCC1.[C-]#[O+]
barrier: 98 ± 2 kJ/mol
reaction energy: -86 ± 2 kJ/mol

reactant: O=C1C2CCSN12
product: O=C1N=CCCS1
barrier: 123 ± 2 kJ/mol
reaction energy: -142 ± 2 kJ/mol

reactant: O=C1C2CCSN12
product: O=CC1=NSCC1
barrier: 237 ± 2 kJ/mol
reaction energy: -107 ± 2 kJ/mol

reactant: FC1(C#CCl)CCO1
product: ClC#CC1=CCO1.F
barrier: 239 ± 2 kJ/mol
reaction energy: 87 ± 2 kJ/mol

reactant: FC1(C#CCl)CCO1
product: FC1=C=C(Cl)OCC1
barrier: 240 ± 2 kJ/mol
reaction energy: -8 ± 2 kJ/mol

reactant: FC1(C#CCl)CCO1
product: O=CCC(F)=C=CCl
barrier: 251 ± 2 kJ/mol
reaction energy: -68 ± 2 kJ/mol

reactant: FC1(C#CCl)CCO1
product: C=C.O=C(F)C#CCl
barrier: 254 ± 2 kJ/mol
reaction energy: 0 ± 2 kJ/mol

reactant: FC1(C#CCl)CCO1
product: C=C(F)C#CCl.C=O
barrier: 263 ± 9 kJ/mol
reaction energy: 68 ± 2 kJ/mol

reactant: Cc1c[n-]cc1Oc1onc(O)[s+]1
product: Cc1c[n-]cc1Oc1o[nH]c(=O)[s+]1
barrier: 235 ± 4 kJ/mol
reaction energy: 14 ± 4 kJ/mol

reactant: C=NC(C)=C=S.CCOC1SS1
product: CCOC1SCN=C(C)C(=S)S1
barrier: 116 ± 9 kJ/mol
reaction energy: -159 ± 4 kJ/mol

reactant: C=NC(C)=C=S.CCOC1SS1
product: C=N/C(C)=C/[S-].CCOC1=[S+]S1
barrier: 173 ± 9 kJ/mol
reaction energy: 124 ± 9 kJ/mol

reactant: C=NC(C)=C=S.CCOC1SS1
product: CCOC1(C(=S)/C(C)=N\C)SS1
barrier: 180 ± 9 kJ/mol
reaction energy: -124 ± 4 kJ/mol

reactant: C=NC(C)=C=S.CCOC1SS1
product: C/N=C(/C)C(=S)CCOC1SS1
barrier: 226 ± 9 kJ/mol
reaction energy: -124 ± 4 kJ/mol